Computed reactions, easiest found (gas phase, electronic energies; products apart)

Start: N#C[C@@H]1O[C@@H]1F
- N#C[CH-]/[O+]=C/F: ΔE 41.9 ± 0.4 kcal/mol, activation energy 51.1 ± 2.0 kcal/mol
- N#CCC(=O)F: ΔE -38.9 ± 0.4 kcal/mol, activation energy 53.1 ± 2.1 kcal/mol
- N#CC(F)C=O: ΔE -12.3 ± 0.4 kcal/mol, activation energy 65.2 ± 2.0 kcal/mol
- N#CC(=O)CF: ΔE -14.9 ± 0.4 kcal/mol, activation energy 67.6 ± 2.1 kcal/mol

Start: C=C=C(CO)C(C)OC
- C=C/C(=C/C)CO.C=O: ΔE -1.3 ± 0.4 kcal/mol, activation energy 46.3 ± 0.4 kcal/mol
- C=C/C(=C\C)CO.C=O: ΔE -1.7 ± 0.4 kcal/mol, activation energy 47.2 ± 0.4 kcal/mol
- C=COC.CC#CCO: ΔE 23.0 ± 0.4 kcal/mol, activation energy 60.6 ± 0.4 kcal/mol
- C=C/C(CO)=C(\C)OC: ΔE -13.6 ± 0.4 kcal/mol, activation energy 65.4 ± 0.4 kcal/mol
- C#C/C(=C\C)CO.CO: ΔE 16.0 ± 0.4 kcal/mol, activation energy 68.5 ± 0.4 kcal/mol
- COC(C)C1=C(C)OC1: ΔE -3.9 ± 0.4 kcal/mol, activation energy 78.8 ± 0.5 kcal/mol
- C=C=CC(C)OC.C=O: ΔE 20.2 ± 0.4 kcal/mol, activation energy 88.2 ± 0.4 kcal/mol